Isomers by computed energy, kcal/mol (gas phase, no zero-point energy; best shapes found; ±0.5 kcal/mol)

isomer,energy
O=C=CN=C=O,0.0
[C-]#[N+]C1OC1=O,34.4
[O-]c1c[n+]#co1,45.4